Loss of ethane, calculated barrier (electronic energies, gas phase; closed-shell steps only; from a machine-learned potential)

barrier in kcal/mol
CCC(P)C(=O)SCOC | CC.COCSC(=O)C=P | 86 ± 2
CCC(C)(C)S | CC.CC(C)=S | 76 ± 1
CCC(C)(C)CC | CC.CC=C(C)C | 112 ± 1
CCOC(CC)(CC)OC | C/C=C(/OC)OCC.CC | 119 ± 1
C=C1CC(F)=CC1(O)CC | C=C1CC(F)=CC1=O.CC | 86 ± 1
CCC(C)(C)C(F)(F)F | C=C(C)C(F)(F)F.CC | 117 ± 1
CCN(SC)C(C)(O)CC | CC.CCN(SC)C(C)=O | 76 ± 1
CCC(C)(C)OC | CC.[CH2-][O+]=C(C)C | 91 ± 1
CCC1COC(C)=C1C | CC.Cc1ccoc1C | 77 ± 2
C=C(CC)/C(C)=C(/C)O | C#C/C(C)=C(/C)O.CC | 119 ± 1
CCCC/C(C)=N/CC(=O)Cl | C=C/C(C)=N/CC(=O)Cl.CC | 96 ± 2
CCP(Cl)ON | CC.ClP1NO1 | 75 ± 1